Loss of ethane: 10 computed examples (gas phase, electronic energies; products apart; closed-shell steps only)

barrier, reaction energy in kcal/mol
CCC(C)(Br)/C(C)=C(\C)O → C=C(O)/C(C)=C(\C)Br.CC: 79 ± 1, 20 ± 1
CCC(C)(N)C[SiH3] → CC.CC(=N)C[SiH3]: 101 ± 1, 14 ± 1
C/C=C(\CCC)C[C@@H]1O[C@@H]1C → C=CC(=C)C[C@@H]1O[C@@H]1C.CC: 80 ± 2, 21 ± 1
CCC(S)OCCC=O → CC.O=CCCOC=S: 79 ± 1, 12 ± 1
CO/C=C(\SC)C(C)N → CC.CC(N)C(=S)C=O: 109 ± 1, 0 ± 1
C=CC(N)(CC)CCl → C=CC(=N)CCl.CC: 101 ± 1, 17 ± 1
C=NSC(C)(CC)NC#N → C=NS/C(C)=N\C#N.CC: 93 ± 1, 16 ± 1
CC[C@@](C)(NC)[C@H](C)N → C=C(NC)C(C)N.CC: 110 ± 1, 16 ± 1
CCC(C)(C)C1(CC)CN1 → CC.CCC(C)(C)C1=NC1: 102 ± 1, 23 ± 1
CCC(F)/C(N)=N\C → C=N/C(N)=C\F.CC: 90 ± 1, 37 ± 1